Computed reactions and their energies (gas phase, electronic energies; relative to separate molecules; products apart, ions in contact; machine-learned potential)

reaction, reaction energy (kcal/mol)
Br.N=CCc1ccccc1>>N=CCC1(Br)C=CCC=C1  +13.6 ± 0.8
Br.N=CCc1ccccc1>>N=CC[C@@H]1C=C[C@@H](Br)C=C1  +15.1 ± 0.8
Br.N=CCc1ccccc1>>N=CCC1=CC=CCC1Br  +11.1 ± 0.8
Br.N=CCc1ccccc1>>N=CCC1=CC(Br)CC=C1  +11.5 ± 0.8
Br.N=CCc1ccccc1>>N=CCC1=CC=CC(Br)C1  +11.7 ± 0.8
Br.N=CCc1ccccc1>>N=CCC1=CCC(Br)C=C1  +11.7 ± 0.8
Br.N=CCc1ccccc1>>N=CC[C@H]1C=CC=C[C@@H]1Br  +13.6 ± 0.8
Br.N=CCCO>>[Br-].[NH2+]=CCCO  -10.8 ± 0.4
Br.N=CCCO>>N=CCCBr.O  -6.4 ± 0.5
Br.N#CC=N>>N#CC(N)Br  -17.7 ± 0.4
Br.N#CC=N>>N=CC(=N)Br  -9.6 ± 0.4
Br.N#CC=N>>Br.C#N.[C-]#[NH+]  +23.6 ± 0.4
Br.N=CCF>>NC(Br)CF  -20.9 ± 0.4
Br.N=CCF>>F.N=CCBr  -8.8 ± 0.4